Easiest reactions found, calculated (gas phase, electronic energies; reactants and products apart; closed-shell steps only; ±0.6 kcal/mol)

Start: C=C1C(C)N1O.OOOCS
* C[C@@H]1[C@H](COOOCS)N1O, ΔE -27.9 kcal/mol   barrier 45.7 kcal/mol  (addition)

Start: C=CSC(C=C)CN
* NC/C=C/CCC=S, ΔE -2.6 kcal/mol   barrier 23.6 kcal/mol  ([3,3] sigmatropic shift)
* NC/C=C\CCC=S, ΔE -1.1 kcal/mol   barrier 29.9 kcal/mol  ([3,3] sigmatropic shift)
* C/C=C/CN.C=C=S, ΔE 20.6 kcal/mol   barrier 45.2 kcal/mol
* C=C/C=C\N.CC=S, ΔE 11.8 kcal/mol   barrier 45.3 kcal/mol
* C=CS/C=C/C.C=N, ΔE 21.1 kcal/mol   barrier 50.7 kcal/mol
* C=C[C@@H]1CN[C@H](C)S1, ΔE -18.3 kcal/mol   barrier 55.0 kcal/mol
* C=C=CCN.CC=S, ΔE 31.3 kcal/mol   barrier 58.6 kcal/mol